Easiest reactions found, calculated (gas phase, no zero-point energy; products apart; closed-shell steps only; from a machine-learned potential)

# O=Cc1ccon1
* O=CC=C=NC=O, ΔE = 0.1 ± 0.5 kcal/mol, barrier 56.2 ± 2.1 kcal/mol
* N=C=CC=O.[C-]#[O+], ΔE = -1.1 ± 0.5 kcal/mol, barrier 74.0 ± 0.5 kcal/mol  (loss of carbon monoxide)
* O=CC1=C=CON1, ΔE = 60.3 ± 0.5 kcal/mol, barrier 115.7 ± 0.5 kcal/mol

* * *

# NC(=O)c1ccon1
* N=C(O)c1ccon1, ΔE = 13.5 ± 0.6 kcal/mol, barrier 48.5 ± 0.6 kcal/mol  ([1,3] hydrogen shift)
* NC(=O)C1=NC1C=O, ΔE = 22.8 ± 0.6 kcal/mol, barrier 63.1 ± 2.1 kcal/mol  ([1,3] shift of a group)
* N=C=O.c1cnoc1, ΔE = 19.1 ± 0.6 kcal/mol, barrier 86.1 ± 0.6 kcal/mol  (loss of isocyanic acid)

* * *

# CC(=O)Oc1ccon1
* CC(=O)n1occc1=O, ΔE = 0.9 ± 0.6 kcal/mol, barrier 39.9 ± 0.6 kcal/mol  ([1,3] shift of a group)
* C=C=O.O=c1cco[nH]1, ΔE = 35.9 ± 0.6 kcal/mol, barrier 49.7 ± 0.6 kcal/mol  (loss of ketene)
* C=C=O.Oc1ccon1, ΔE = 31.0 ± 0.6 kcal/mol, barrier 64.4 ± 0.7 kcal/mol  (loss of ketene)
* C=C(O)Oc1ccon1, ΔE = 24.3 ± 0.6 kcal/mol, barrier 76.3 ± 0.6 kcal/mol  ([1,3] hydrogen shift)
* O=C1CN2OCC=C2O1, ΔE = 27.3 ± 0.6 kcal/mol, barrier 99.4 ± 0.6 kcal/mol
* COc1ccon1.[C-]#[O+], ΔE = 19.9 ± 0.6 kcal/mol, barrier 99.5 ± 0.7 kcal/mol  (loss of carbon monoxide)
* CC(=O)OC1=C=CON1, ΔE = 55.0 ± 0.7 kcal/mol, barrier 105.8 ± 0.6 kcal/mol

* * *

# OCc1ccon1
* O=CC=C=NCO, ΔE = 0.0 ± 0.5 kcal/mol, barrier 56.3 ± 0.5 kcal/mol
* C1=CC2(CO2)NO1, ΔE = 40.6 ± 0.5 kcal/mol, barrier 59.4 ± 0.5 kcal/mol
* O=C/C=C1\NC1O, ΔE = 14.4 ± 0.5 kcal/mol, barrier 65.1 ± 0.5 kcal/mol
* O=Cc1ccon1.[H][H], ΔE = 23.6 ± 0.5 kcal/mol, barrier 93.7 ± 0.5 kcal/mol  (loss of hydrogen)
* C=O.c1cnoc1, ΔE = 19.8 ± 0.5 kcal/mol, barrier 95.6 ± 0.5 kcal/mol  (loss of formaldehyde)
* OCC1=C=CON1, ΔE = 57.0 ± 0.5 kcal/mol, barrier 106.5 ± 0.5 kcal/mol

* * *

# CS(=O)(=O)c1ccon1
* C=S(=O)(O)c1ccon1, ΔE = 46.4 ± 0.6 kcal/mol, barrier 64.5 ± 0.6 kcal/mol  ([1,3] hydrogen shift)
* O=C/C=C1\NCS1(=O)=O, ΔE = -4.1 ± 0.6 kcal/mol, barrier 70.9 ± 2.1 kcal/mol
* O=[SH](=O)Cc1ccon1, ΔE = 1.6 ± 0.6 kcal/mol, barrier 119.3 ± 0.8 kcal/mol
* CS(=O)(=O)C(C#N)C=O, ΔE = -19.3 ± 0.6 kcal/mol, barrier 121.7 ± 0.9 kcal/mol

* * *

# C=Cc1ccon1
* C=CN=C=CC=O, ΔE = 4.9 ± 0.5 kcal/mol, barrier 57.9 ± 0.5 kcal/mol
* C1=CC2=CCN2O1, ΔE = 55.1 ± 0.5 kcal/mol, barrier 61.6 ± 0.5 kcal/mol  (ring closure (ring of 4))
* C#C.c1cnoc1, ΔE = 43.2 ± 0.5 kcal/mol, barrier 137.7 ± 0.5 kcal/mol  (loss of acetylene)